Easiest reactions found, calculated (gas phase, electronic energies; reactants and products apart; closed-shell steps only)

reaction, barrier, reaction energy (eV)
CC(=C=O)C1CON1C>>C/N=C/C(C)=C=O.C=O  1.61 ± 0.09  -1.26 ± 0.03
CC(=C=O)C1CON1C>>CC1=CN(C)OCC1=O  2.78 ± 0.09  -1.38 ± 0.03
CCSN(C#N)C=O>>CC=S.N=C=NC=O  2.02 ± 0.02  +0.79 ± 0.02
CCSN(C#N)C=O>>CC=S.N#C/N=C/O  2.06 ± 0.02  +0.65 ± 0.02
CCSN(C#N)C=O>>CCSN=C=N.[C-]#[O+]  2.28 ± 0.02  +0.42 ± 0.02
CCSN(C#N)C=O>>CC=S.N#C/N=C\O  2.37 ± 0.02  +0.65 ± 0.02
CCSN(C#N)C=O>>CC=S.N#CNC=O  3.10 ± 0.02  +0.43 ± 0.02
NBCN=O.NC1=CCP1F>>NBCN([O-])C1CP(F)C1=[NH2+]  0.55 ± 0.03  -0.01 ± 0.09
NBCN=O.NC1=CCP1F>>NB(CN=O)[C@@H]1CP(F)[C@H]1N  1.01 ± 0.03  -1.09 ± 0.03
NBCN=O.NC1=CCP1F>>N=C1C(ONCBN)CP1F  1.12 ± 0.04  -0.51 ± 0.03
C1=CC2CSC2=N1>>C1=CC2(CS2)N=C1  0.86 ± 0.02  -0.59 ± 0.02
C1=CC2CSC2=N1>>C1=NC2SCC2=C1  1.49 ± 0.02  -0.10 ± 0.02
C1=CC2CSC2=N1>>C1=NC2=C(C1)CS2  1.61 ± 0.02  +0.24 ± 0.02
C1=CC2CSC2=N1>>C=C/C=C\N=C=S  1.61 ± 0.02  -0.69 ± 0.02
C1=CC2CSC2=N1>>S=C1N=C[C@@H]2C[C@H]12  1.87 ± 0.09  -0.31 ± 0.02
CC1=CC1(N)F.FC(=S)C1C=C1>>C[C@@]1([C@@H]2C=C2C(F)=S)C[C@@]1(N)F  0.96 ± 0.04  -1.84 ± 0.04
CC1=CC1(N)F.FC(=S)C1C=C1>>C=C1[C@@H]([C@@H]2C[C@@H]2C(F)=S)[C@]1(N)F  1.08 ± 0.04  -2.30 ± 0.04
CC1=CC1(N)F.FC(=S)C1C=C1>>C[C@@]1(SC(F)=C2C=C2)C[C@@]1(N)F  1.31 ± 0.04  -0.91 ± 0.04
CC1=CC1(N)F.FC(=S)C1C=C1>>C=C1[C@@H]([C@](F)(S)C2C=C2)[C@]1(N)F  1.50 ± 0.04  -0.77 ± 0.04
CCCN(C)OCC>>CC/C=N/C.CCO  2.53 ± 0.02  -0.80 ± 0.02
CCCN(C)OCC>>C=NCCC.CCO  2.56 ± 0.02  -0.66 ± 0.02
CCCN(C)OCC>>C=C.CCCN(C)O  3.05 ± 0.03  +0.87 ± 0.03
CCCN(C)OCC>>CCOCN(C)CC  3.76 ± 0.03  -1.04 ± 0.02